Isomers by computed energy, eV (electronic energies, gas phase; best shapes found; ±0.019 eV)

NC1OCNS1 < N=CSNCO < C=NSC(N)O
0.00, 0.16, 0.40